Calculated relative energies of isomers, kJ/mol (gas phase, no zero-point energy; best shapes found; ±3 kJ/mol)

CS[C@@]12CCC[C@@H](CC1)C2 < CS[C@H]1CC[C@@H]2CCC[C@@H]21 < CS[C@H]1C[C@@H]2CCC[C@@H]2C1 < CS[C@@H]1C[C@@H]2C[C@H]1[C@@H](C)C2 < C=CC[C@H]1CC[C@H](SC)C1
0, 10, 11, 21, 89